Calculated relative energies of isomers, kJ/mol (gas phase, no zero-point energy; best shapes found; from a machine-learned potential)

CNC(C)(C=O)C(C)=N < CC(=N)CN/C(C)=C\O < C[C@@]1(C=O)NC[C@]1(C)N < C/C(=C/O)N/C=C(\C)N < C=C(N)CN/C(C)=C/O < C[C@]12CN[C@@]1(C)[C@@H](O)N2 < CC1=[NH+]C[C@](C)(N)[C@H]1[O-]
0, 11 ± 3, 22 ± 3, 31 ± 3, 38 ± 3, 67 ± 3, 102 ± 3

CN1CON=C1N < CN1CONC1=N < CC/N=C(/N)N=O < C[NH+]1CON=C1[NH-] < CN1CC1(N)N=O
0, 19 ± 2, 67 ± 9, 138 ± 2, 163 ± 2

N#CCCS(=O)(=O)O < N=C1CCS(=O)(=O)O1 < N#CCC=S(=O)(O)O
0, 13 ± 2, 208 ± 2

C=CC(N)(Cl)C(C)=N < C=CC(=N)C(C)(N)Cl < C=C=C(N)C(C)(N)Cl < C=C[C@]1(N)C[C@]1(N)Cl < CC(N)(Cl)C1=[C-]C[NH2+]1
0, 7 ± 2, 54 ± 2, 64 ± 2, 305 ± 2